[R]CC(=O)SC with hydroxylamine: calculated barriers against R (gas phase, electronic energies; relative to separate molecules; lowest routes found; from a machine-learned potential, ±0.7 kcal/mol)

R = methoxycarbonyl: COC(=O)CC(=O)SC.NO → COC(=O)CC(=O)NO.CS

barrier, kcal/mol
CSC(=O)CCO.NO → CS.O=C(CCO)NO: 30.2
CSC(=O)CC(C)(C)C.NO → CC(C)(C)CC(=O)NO.CS: 31.5
CCCC(=O)SC.NO → CCCC(=O)NO.CS: 32.0
CSC(=O)CCl.NO → CS.O=C(CCl)NO: 33.4
CSC(=O)CC(F)(F)F.NO → CS.O=C(CC(F)(F)F)NO: 33.6
CSC(=O)CC=O.NO → CS.O=CCC(=O)NO: 33.7
CSC(=O)CC1CC1.NO → CS.O=C(CC1CC1)NO: 34.8
COC(=O)CC(=O)SC.NO → COC(=O)CC(=O)NO.CS: 34.9
COCCC(=O)SC.NO → COCCC(=O)NO.CS: 35.3
CSC(=O)CCC(C)=O.NO → CC(=O)CCC(=O)NO.CS: 39.8